Calculated barriers (gas phase, no zero-point energy; relative to separate molecules; closed-shell steps only)

reaction, barrier (eV)
CCC(=N)OC(=O)N=O -> CCC#N.O=NC(=O)O | 0.79 ± 0.09
CCC(=N)OC(=O)N=O -> CC=C=N.O=NC(=O)O | 1.81 ± 0.03
CCC(=N)OC(=O)N=O -> CCC(=O)NON=C=O | 2.18 ± 0.03
CC(C)(C)[SiH]1CC1 -> C=C[SiH2]C(C)(C)C | 2.72 ± 0.02
CC(C)(C)[SiH]1CC1 -> C=[Si](C)C(C)(C)C | 2.89 ± 0.09
CC(C)(C)[SiH]1CC1 -> C/C=[SiH]/C(C)(C)C | 3.03 ± 0.02
CC(C)(C)[SiH]1CC1 -> C/C=[SiH]\C(C)(C)C | 3.15 ± 0.09
C=[N+](CC#CC)C(C)=O -> C=C=C(C)OC(C)=[N+]=C | 1.75 ± 0.03
C=[N+](CC#CC)C(C)=O -> C=C=C1C[N+](=C)C1(C)O | 2.23 ± 0.03
C=[N+](CC#CC)C(C)=O -> CC#CC1C/[N+]1=C(\C)O | 2.40 ± 0.09
C=[N+](CC#CC)C(C)=O -> C=C1O/C(=C/C)C[N+]1=C | 3.13 ± 0.09
CC[C@H](C=N)[C@H](C)O -> CC/C=C/N.CC=O | 1.44 ± 0.03
CC[C@H](C=N)[C@H](C)O -> C/C=C(/C=N)CC.O | 2.90 ± 0.02
CC[C@H](C=N)[C@H](C)O -> CC/C(=C\N)C(C)O | 3.12 ± 0.02
CC[C@H](C=N)[C@H](C)O -> CC=O.CCCC=N | 3.82 ± 0.02
CC[C@H](C=N)[C@H](C)O -> C.CCC(C=N)C=O | 3.90 ± 0.02
CC[C@H](C=N)[C@H](C)O -> C#N.CCCC(C)O | 4.58 ± 0.09
Clc1[nH+][c-]co1.O=CC1COC1 -> Clc1[nH+]cco1.[O-]C=C1COC1 | 0.76 ± 0.04
C[C@H]1[C@H]2[C@H](N=O)S[C@]21C -> C[C@H]1[C@H]2C=[N+]([O-])S[C@@]12C | 1.27 ± 0.09
O=C(F)OC1NS1 -> C1=NS1.O=C(O)F | 1.37 ± 0.02
O=C(F)OC1NS1 -> N=CSOC(=O)F | 1.79 ± 0.02
O=C(F)OC1NS1 -> N=C(S)OC(=O)F | 2.08 ± 0.09
O=C(F)OC1NS1 -> O=C(F)O/C=N/S | 2.39 ± 0.02
C=C(CC)P(N)CC -> C=C.CC/C(C)=P/N | 2.22 ± 0.03
C=C(CC)P(N)CC -> CCP1NC1(C)CC | 3.08 ± 0.02
C=C(CC)P(N)CC -> CCC1(C)CCP1N | 4.17 ± 0.02
C=C(CC)P(N)CC -> CCC1CCCP1N | 4.20 ± 0.02
CC[C@](O)(SC)[C@H](C)F -> CCC(=O)C(C)F.CS | 2.07 ± 0.03
CC[C@](O)(SC)[C@H](C)F -> C=CC(O)(CC)SC.F | 2.61 ± 0.03
CC[C@](O)(SC)[C@H](C)F -> C/C=C(/O)C(C)F.CS | 2.75 ± 0.03
CC[C@](O)(SC)[C@H](C)F -> CC/C(SC)=C(/C)F.O | 3.09 ± 0.03
CC[C@](O)(SC)[C@H](C)F -> CCC(=S)C(C)F.CO | 3.63 ± 0.03
CC[C@](O)(SC)[C@H](C)F -> CC.CSC(=O)C(C)F | 3.77 ± 0.03
CC[C@](O)(SC)[C@H](C)F -> CCC(=O)SC.CCF | 3.81 ± 0.03
CNS[C@]1(O)CCC[C@H]1F -> C[NH2+][S-].O=C1CCCC1F | 0.90 ± 0.03
CNS[C@]1(O)CCC[C@H]1F -> C[NH2+][S-].OC1=CCCC1F | 1.86 ± 0.03
CNS[C@]1(O)CCC[C@H]1F -> CNS.O=C1CCCC1F | 2.35 ± 0.03
CNS[C@]1(O)CCC[C@H]1F -> CNSC1=CCCC1F.O | 3.33 ± 0.03
CNS[C@]1(O)CCC[C@H]1F -> CCCC(F)C(=O)SNC | 3.86 ± 0.03
C=C=CCN(N)C#N -> C=CC(=C)N=C=NN | 1.62 ± 0.03
C=C=CCN(N)C#N -> C=CC=C.N#CN=N | 2.19 ± 0.03
C=C=CCN(N)C#N -> C=C=C=C.N=C=NN | 2.84 ± 0.02
C=C=CCN(N)C#N -> C#CC=C.N#CNN | 2.97 ± 0.02
C=C=CCN(N)C#N -> NN1CC=C2CN=C21 | 3.44 ± 0.02
C=C=CCN(N)C#N -> C=C=CCN1NC1=N | 3.93 ± 0.02
C=C/N=N/C.FC12C=C1C2 -> C=CN1N(C)C12C=C(F)C2 | 0.27 ± 0.03
C=C/N=N/C.FC12C=C1C2 -> C=C[N-]/[N+](C)=C1/C=C(F)C1 | 0.36 ± 0.03
C=C/N=N/C.FC12C=C1C2 -> C=C/N=N/CC1C=C(F)C1 | 0.86 ± 0.03
C=C/N=N/C.FC12C=C1C2 -> CN/N=C\C[C@H]1C2=C[C@]21F | 1.73 ± 0.03